Computed barriers for different R in [R]NC(=S)NCC(=O)O ([1,3] hydrogen shift) (gas phase, electronic energies; lowest routes found; from a machine-learned potential, ±0.6 kcal/mol)

R = methyl: CNC(=S)NCC(=O)O → C/N=C(\[S-])[NH2+]CC(=O)O

barrier, reaction energy (kcal/mol)
R = methyl, 45, 27
R = fluoro, 47, 23
R = aminomethyl, 47, 29
R = 4-aminophenyl, 48, 27
R = H, 49, 28